Loss of ammonia, calculated barrier and reaction energy (gas phase, no zero-point energy; products apart; closed-shell steps only; machine-learned potential, ±0.6 kcal/mol)

barrier, reaction energy in kcal/mol
- CC1CCC(CN)=C1O → C=C1CCC(C)C1=O.N: 30.4, 6.8
- CC[C@@](N)(O)[C@H](N)F → CCC(=O)C(N)F.N: 37.9, 10.8
- C#C[C@@](C)(CC)[C@@H](N)O → C#CC(C)(C=O)CC.N: 44.0, 11.2
- C=C(N)C(NN)C(C)=O → C=C(N)C(=N)C(C)=O.N: 62.0, -11.2
- CNC(C)(C)C(=O)C(C)N → C=CC(=O)C(C)(C)NC.N: 68.2, 15.0
- NCCCOP(=O)(O)O → C=CCOP(=O)(O)O.N: 69.2, 18.5
- COC[C@@H]1CC[C@H]1N → COCC1=CCC1.N: 71.8, 20.2
- NC(=O)CCC(F)(F)F → N.O=C=CCC(F)(F)F: 75.8, 39.6
- CC[C@@](N)(O)[C@H](N)F → C/C=C(\O)C(N)F.N: 79.8, 18.4
- CSCCC(N)=O → CSCC=C=O.N: 81.2, 37.9